Isomers by computed energy, kJ/mol (gas phase, electronic energies; best shapes found; machine-learned potential)

| isomer | energy |
|---|---|
| O=C(O)C1=CC1 | 0 |
| O=C=C=CCO | 17 ± 1 |
| OC(O)=C1C=C1 | 155 ± 1 |

| isomer | energy |
|---|---|
| C1=C[C@@H]2CC[C@H]1CS2 | 0 |
| S=CC1CC=CCC1 | 50 ± 2 |
| C=CC1CC=CCS1 | 66 ± 2 |
| SCC1C=C=CCC1 | 223 ± 2 |

| isomer | energy |
|---|---|
| CC(=O)CSCF | 0 |
| O=CCCSCF | 30 ± 2 |
| OC/C=C/SCF | 79 ± 2 |
| FCSCC1CO1 | 119 ± 2 |
| FCSC1COC1 | 126 ± 2 |

| isomer | energy |
|---|---|
| C=C=C=CC(=C)CN | 0 |
| CC=C=CC=C=CN | 12 ± 2 |
| CC1=CC2C=C2CN1 | 13 ± 2 |
| C/C=C1/NCC2=CC21 | 72 ± 2 |
| CC#CC1C=C1CN | 97 ± 2 |